Calculated barriers (electronic energies, gas phase; relative to separate molecules; machine-learned potential)

CN(C)/C=C\[CH:1]=[CH2:2].C[N+](=[CH2:3])[O-:4]>>CN(C)/C=C\[CH:1]1[CH2:2][CH2:3]N(C)[O:4]1
formed C1–O4, C2–C3
Ea = 10.7 ± 0.8 kcal/mol

C=C/[CH:1]=[CH:2]\N(C)C.C[N+](=[CH2:3])[O-:4]>>C=C[C@@H:1]1[C@H:2](N(C)C)[CH2:3]N(C)[O:4]1
formed C1–O4, C2–C3
Ea = 21.2 ± 0.8 kcal/mol

C=C/C=C\N(C)[CH3:1].C[N+](=[CH2:2])[O-:3]>>C=C/C=C\N(C)[CH2:1][CH2:2]N(C)[OH:3]
broken C1–H4; formed C1–C2, H4–O3
Ea = 46.4 ± 0.8 kcal/mol

* * *

CN(C)/C=C\[CH:1]1C[O:2]1.C[N+:4]([O-])=[CH2:3]>>CN(C)/C=C\[CH:1]1C[O:2][CH2:3][N+:4]1(C)[O-]
broken C1–O2; formed C1–N4, O2–C3
Ea = 22.2 ± 0.9 kcal/mol

C[N+](=[CH2:4])[O-:5].C[N:2](/[CH:1]=C\C1CO1)[CH3:3]>>CN([CH3:4])[O:5]/[CH:1]=C\C1CO1.C[N:2]=[CH2:3]
broken C1–N2, C3–H6; formed C1–O5, H6–C4
Ea = 70.3 ± 0.9 kcal/mol

* * *

CN(C)/[CH:2]=[CH:1]/CF.C[N+](=[CH2:3])[O-:4]>>CN(C)[C@H:2]1[C@H:1](CF)[CH2:3]N(C)[O:4]1
formed C1–C3, C2–O4
Ea = 11.6 ± 0.8 kcal/mol

CN(C)/C=C/[CH2:1]F.C[N+](=[CH2:2])[O-:3]>>CN(C)/C=C/[CH:1](F)[CH2:2]N(C)[OH:3]
broken C1–H4; formed C1–C2, H4–O3
Ea = 48.0 ± 0.8 kcal/mol

C=[N+:3](C)[O-:4].CN(C)/[CH:2]=[CH:1]/CF>>C=[N:3]C.CN(C)[C@H:2]1[C@H:1](CF)[O:4]1
broken N3–O4; formed C1–O4, C2–O4
Ea = 48.2 ± 2.1 kcal/mol

C=[N+:3]([O-])[CH3:4].CN(C)/C=C/[CH2:1][F:2]>>C=[N:3][O-].C[N+](C)=CC=[CH2:1].[F:2][CH3:4]
broken C1–F2, N3–C4; formed F2–C4
Ea = 85.8 ± 0.8 kcal/mol

* * *

CN(C)/[CH:2]=[CH:1]/CC#N.C[N+](=[CH2:3])[O-:4]>>CN(C)[C@H:2]1[C@H:1](CC#N)[O:4]N(C)[CH2:3]1
formed C1–O4, C2–C3
Ea = 18.3 ± 0.9 kcal/mol

* * *

C#C/[CH:1]=[CH:2]/N(C)C.C[N+](=[CH2:3])[O-:4]>>C#C[C@@H:1]1[C@@H:2](N(C)C)[CH2:3]N(C)[O:4]1
formed C1–O4, C2–C3
Ea = 20.3 ± 0.8 kcal/mol

C#C/C=C/N(C)[CH3:1].C[N+](=[CH2:2])[O-:3]>>C#C/C=C/N(C)[CH2:1][CH2:2]N(C)[OH:3]
broken C1–H4; formed C1–C2, H4–O3
Ea = 45.2 ± 0.8 kcal/mol

* * *

CC(=O)/[CH:1]=[CH:2]/N(C)C.C[N+](=[CH2:3])[O-:4]>>CC(=O)[C@@H:1]1[C@@H:2](N(C)C)[O:4]N(C)[CH2:3]1
formed C1–C3, C2–O4
Ea = 13.3 ± 0.9 kcal/mol